Isomers, calculated energies in kJ/mol (gas phase, no zero-point energy; best shapes found; ±2 kJ/mol)

CCC(C)(C)C1(F)CCCO1 < C=CCC(O)(F)C(C)(C)CC < CCC(C)(C)[C@]1(F)C[C@@H](C)O1 < CCC(C)(C)C(O)(F)C1CC1
0, 37, 56, 64

CC(C)(C#N)CN < CC1(C)CNC1=N < CC1(C)[C]NNC1
0, 58, 241

CC1=CCCC1(N)F < C=C/C(C)=C(/N)CF < C=C(N)/C(C)=C\CF < C/C=C(C)\C(N)=C/F < CC1=CCC1(N)CF
0, 96, 104, 113, 135

CC(=O)NCC(S)Br < CC(=O)SC(Br)CN < C/C(O)=N\CC(S)Br < C=C(O)NCC(S)Br
0, 32, 56, 110

C1C[C@H]2CS[C@H](C2)O1 < C1C[C@@H]2OC[C@H]1CS2 < C=C[C@H]1CS[C@@H](O)C1 < OCCC1C=CSC1 < SCC1C=COCC1 < S=CCC1CCOC1 < [CH-]1CC2CCO[S+]1C2 < O=CCC1C[CH-][SH+]C1
0, 20, 46, 53, 64, 97, 180, 265

CN[C@H]1CSC(=O)[C@@H]1C < C/N=C/C(C)C(=O)SC < CNC1CSC(O)=C1C < CNC(CS)C(C)=C=O < CN[C@@H](C=S)[C@@H](C)C=O
0, 53, 78, 136, 137

CC(F)(Cl)CS < FC(CS)CCl < FC(S)CCCl < FCC(Cl)CS
0, 19, 20, 28

CC1=CC(Br)CCC(=O)O1 < CC#CC(Br)CCC(=O)O < CC1=C=C(Br)CCC(O)O1 < CC1=C=C(Br)CCC1(O)O
0, 68, 195, 203

NC(O)C1=CCC=CN1N < [NH-][N+]1=C(C(N)O)CCC=C1 < [NH-][N+]1=CCCC=C1C(N)O
0, 48, 57

OB1O[C@H](O)C[C@H]1Br < O=CC(CBr)B(O)O < OB1O[C@H](O)C[C@@H]1Br < O=CCC(Br)B(O)O < O/C=C\C(Br)B(O)O < O/C=C/C(Br)B(O)O
0, 5, 6, 16, 36, 41